Loss of acetylene, calculated barrier and reaction energy (gas phase, no zero-point energy; products apart; closed-shell steps only; machine-learned potential, ±0.6 kcal/mol)

barrier, reaction energy in kcal/mol
- C=CC1NCOC1=C → C#C.CC1=CNCO1: 72.2, 39.5
- C=CCC1=C(C)CC=N1 → C#C.C=C1N=CCC1C: 70.7, 41.1
- C=CCC(C)=C(C)C → C#C.C=C(C)C(C)C: 71.2, 38.4
- C#C[C@@]1(N)CC[C@@H]1O → C#C.N=C1CCC1O: 80.8, 24.3